Computed reactions, easiest found (electronic energies, gas phase; reactants and products apart; closed-shell steps only; from a machine-learned potential)

Reactant: C[C@H]1CC=N[C@](F)(Cl)[C@]1(O)F
Product: C[C@H]1CC=N[C@](F)(Cl)C1=O.F
Reaction energy: 58 ± 3 kJ/mol
Barrier: 208 ± 3 kJ/mol

Reactant: C[C@H]1CC=N[C@](F)(Cl)[C@]1(O)F
Product: CCC/C=N\C(F)(Cl)C(=O)F
Reaction energy: 61 ± 3 kJ/mol
Barrier: 401 ± 3 kJ/mol

Reactant: C=C/C=C(\C)C(=O)CCN
Product: C=C(/C=C\C)C(=O)CCN
Reaction energy: 13 ± 3 kJ/mol
Barrier: 159 ± 3 kJ/mol

Reactant: C=C/C=C(\C)C(=O)CCN
Product: CC1(C(=O)CCN)C=CC1
Reaction energy: 53 ± 3 kJ/mol
Barrier: 205 ± 3 kJ/mol

Reactant: O=C(O)C(Cl)C(=O)O
Product: O=C=O.OC(O)=CCl
Reaction energy: 58 ± 2 kJ/mol
Barrier: 124 ± 2 kJ/mol

Reactant: O=C(O)C(Cl)C(=O)O
Product: O=C(O)C(Cl)=C(O)O
Reaction energy: 14 ± 2 kJ/mol
Barrier: 266 ± 2 kJ/mol

Reactant: CC[C@H]1N=N[C@]1(C)N
Product: CC/C=N/N=C(\C)N
Reaction energy: -81 ± 2 kJ/mol
Barrier: 115 ± 2 kJ/mol

Reactant: CC[C@H]1N=N[C@]1(C)N
Product: CC/C=N\N=C(\C)N
Reaction energy: -89 ± 2 kJ/mol
Barrier: 189 ± 2 kJ/mol

Reactant: CC[C@H]1N=N[C@]1(C)N
Product: C=C.CC1(N)C=NN1
Reaction energy: 131 ± 2 kJ/mol
Barrier: 268 ± 2 kJ/mol

Reactant: COC1=C(Cl)[SiH2]CC1=O
Product: COC1=C(Cl)[SiH2]C=C1O
Reaction energy: 39 ± 3 kJ/mol
Barrier: 288 ± 3 kJ/mol

Reactant: COC1=C(Cl)[SiH2]CC1=O
Product: CO[C@]12C(=O)C[Si@H]1[C@H]2Cl
Reaction energy: 145 ± 3 kJ/mol
Barrier: 302 ± 9 kJ/mol

Reactant: COC1=C(Cl)[SiH2]CC1=O
Product: COC1=C(O)C[SiH]=C1Cl
Reaction energy: 139 ± 3 kJ/mol
Barrier: 309 ± 3 kJ/mol

Reactant: COC1=C(Cl)[SiH2]CC1=O
Product: CO/C=C(\Cl)[SiH2]C=C=O
Reaction energy: 61 ± 3 kJ/mol
Barrier: 343 ± 3 kJ/mol

Reactant: COC1=C(Cl)[SiH2]CC1=O
Product: C=[SiH]/C(Cl)=C(\C=O)OC
Reaction energy: 192 ± 3 kJ/mol
Barrier: 366 ± 3 kJ/mol

Reactant: S=C1CC[SiH2]C1
Product: SC1=CC[SiH2]C1
Reaction energy: 2 ± 2 kJ/mol
Barrier: 227 ± 2 kJ/mol

Reactant: S=C1CC[SiH2]C1
Product: SC1=C[SiH2]CC1
Reaction energy: -3 ± 2 kJ/mol
Barrier: 229 ± 2 kJ/mol

Reactant: S=C1CC[SiH2]C1
Product: S[C@]12C[SiH2][C@H]1C2
Reaction energy: 107 ± 2 kJ/mol
Barrier: 348 ± 2 kJ/mol

Reactant: CCC(=O)C=C=C=C=O
Product: CCc1cc#cc(=O)o1
Reaction energy: 74 ± 2 kJ/mol
Barrier: 98 ± 2 kJ/mol

Reactant: CCC(=O)C=C=C=C=O
Product: C/C=C(/O)C=C=C=C=O
Reaction energy: 55 ± 2 kJ/mol
Barrier: 287 ± 2 kJ/mol

Reactant: CCC(=O)C=C=C=C=O
Product: C/C=C(\O)C=C=C=C=O
Reaction energy: 58 ± 2 kJ/mol
Barrier: 303 ± 2 kJ/mol

Reactant: C=C=C(CC)ON=S
Product: C=C(S#N)C(=O)CC
Reaction energy: -157 ± 2 kJ/mol
Barrier: 25 ± 3 kJ/mol

Reactant: C=C1NCC(O)=C1N
Product: CC1=[NH+]CC(O)=C1[NH-]
Reaction energy: 108 ± 2 kJ/mol
Barrier: 218 ± 2 kJ/mol

Reactant: C=C1NCC(O)=C1N
Product: C=C1NCC(O)C1=N
Reaction energy: 10 ± 2 kJ/mol
Barrier: 261 ± 2 kJ/mol

Reactant: C=C1NCC(O)=C1N
Product: CC1=NCC(O)=C1N
Reaction energy: -30 ± 2 kJ/mol
Barrier: 267 ± 2 kJ/mol

Reactant: C=C1NCC(O)=C1N
Product: Cc1[nH]cc(O)c1N
Reaction energy: -48 ± 2 kJ/mol
Barrier: 306 ± 2 kJ/mol

Reactant: CC1(C)ON=CCC1F
Product: CC1(C)C=CC=NO1.F
Reaction energy: 50 ± 3 kJ/mol
Barrier: 247 ± 3 kJ/mol

Reactant: CC1(C)ON=CCC1F
Product: C=C(C)C(F)CCN=O
Reaction energy: 119 ± 3 kJ/mol
Barrier: 277 ± 3 kJ/mol

Reactant: CC1(C)ON=CCC1F
Product: C=CN=O.CC(C)=CF
Reaction energy: 214 ± 3 kJ/mol
Barrier: 280 ± 3 kJ/mol

Reactant: CC1(C)ON=CCC1F
Product: C=C(C)C(F)C/C=N\O
Reaction energy: 53 ± 3 kJ/mol
Barrier: 288 ± 3 kJ/mol

Reactant: CC1(C)ON=CCC1F
Product: CC1(C)ON[C]CC1F
Reaction energy: 142 ± 3 kJ/mol
Barrier: 318 ± 3 kJ/mol

Reactant: CC1(C)ON=CCC1F
Product: CC1(C)OC(=N)CC1F
Reaction energy: -168 ± 3 kJ/mol
Barrier: 373 ± 3 kJ/mol

Reactant: CCP(CN)C(=N)N
Product: C=N.CCP=C(N)N
Reaction energy: 124 ± 2 kJ/mol
Barrier: 155 ± 2 kJ/mol

Reactant: CCP(CN)C(=N)N
Product: CCP(CN)N[C]N
Reaction energy: 91 ± 2 kJ/mol
Barrier: 251 ± 2 kJ/mol

Reactant: CCP(CN)C(=N)N
Product: CCP(C#N)CN.N
Reaction energy: 22 ± 2 kJ/mol
Barrier: 263 ± 2 kJ/mol

Reactant: CCP(CN)C(=N)N
Product: C=P(N)(CC)C(=N)N
Reaction energy: 36 ± 2 kJ/mol
Barrier: 321 ± 3 kJ/mol

Reactant: CN1N=C1CF.COc1onnc1N
Product: CF.COc1onnc1NC1=NN1C
Reaction energy: -14 ± 4 kJ/mol
Barrier: 358 ± 4 kJ/mol